Lowest calculated barriers found (gas phase, electronic energies; reactants and products apart; closed-shell steps only)

{"reactant": "C[C@H]1C[C@H](C)[C@H](N)O1", "reactions_kcal_mol": [{"product": "C[C@H](O)C[C@H](C)C=N", "reaction_energy": 9.8, "barrier": 58.5, "error": 0.6}, {"product": "CCCC(C)C(N)=O", "reaction_energy": -16.3, "barrier": 91.0, "error": 2.1}, {"product": "CCCC(C)OC=N", "reaction_energy": 6.3, "barrier": 98.0, "error": 0.6}]}
{"reactant": "C=CCCOOC.[CH2-][S+](C)C", "reactions_kcal_mol": [{"product": "[CH2-][S+](C)CCCCCOOC", "reaction_energy": -22.8, "barrier": 34.7, "error": 0.8, "type": "addition"}]}
{"reactant": "CC1(O)C=NCOC1(C)C", "reactions_kcal_mol": [{"product": "C.CC1(C)OC=NC=C1O", "reaction_energy": 11.0, "barrier": 76.9, "error": 0.7, "type": "loss of methane"}, {"product": "C=NCOC(C)(C)C(C)=O", "reaction_energy": 14.0, "barrier": 90.6, "error": 0.7}, {"product": "CC(=O)/C=N\\COC(C)C", "reaction_energy": 15.4, "barrier": 91.2, "error": 0.7}]}
{"reactant": "C=C1[C@H](C)[C@H]1OC(=O)N=O", "reactions_kcal_mol": [{"product": "CC1C=C1COC(=O)N=O", "reaction_energy": 12.8, "barrier": 50.8, "error": 2.1, "type": "[3,3] sigmatropic shift"}, {"product": "C=C1C=C1C.O=NC(=O)O", "reaction_energy": 27.6, "barrier": 54.9, "error": 2.1}, {"product": "C[C@@H]1[C@H]2OC3=NO[C@]12CO3", "reaction_energy": 67.1, "barrier": 91.7, "error": 2.1}]}
{"reactant": "C[C@H]1C[C@]12CC[C@@H](Cl)C2", "reactions_kcal_mol": [{"product": "C/C=C\\[C@@H]1CC[C@@H](Cl)C1", "reaction_energy": -6.2, "barrier": 69.5, "error": 0.7}, {"product": "C=CC[C@H]1CC[C@@H](Cl)C1", "reaction_energy": -4.6, "barrier": 75.1, "error": 2.1}]}
{"reactant": "N#CC[SiH2]C=O", "reactions_kcal_mol": [{"product": "N=C=C[SiH2]C=O", "reaction_energy": 20.5, "barrier": 55.5, "error": 0.5}, {"product": "N#CC/[SiH]=C/O", "reaction_energy": 26.0, "barrier": 59.5, "error": 0.4, "type": "[1,3] hydrogen shift"}, {"product": "C=C=NC1O[SiH2]1", "reaction_energy": 28.2, "barrier": 66.9, "error": 0.4}]}
{"reactant": "C[SiH2]NC(C)=O", "reactions_kcal_mol": [{"product": "C[SiH2]OC(C)=N", "reaction_energy": 3.4, "barrier": 17.0, "error": 0.4, "type": "[1,3] shift of a group"}, {"product": "C[SiH2]/N=C(\\C)O", "reaction_energy": 13.3, "barrier": 44.2, "error": 0.4, "type": "[1,3] hydrogen shift"}, {"product": "C=C(O)N[SiH2]C", "reaction_energy": 24.9, "barrier": 68.7, "error": 0.5, "type": "[1,3] hydrogen shift"}, {"product": "CC=O.C[SiH]=N", "reaction_energy": 60.1, "barrier": 77.7, "error": 0.4, "type": "loss of acetaldehyde"}, {"product": "C.C[SiH2]N=C=O", "reaction_energy": 5.5, "barrier": 85.8, "error": 0.4, "type": "loss of methane"}]}
{"reactant": "O=[N+]([O-])[SiH2]CF", "reactions_kcal_mol": [{"product": "O=NO[SiH2]CF", "reaction_energy": -17.5, "barrier": 10.0, "error": 0.4, "type": "[1,2] shift of a group"}, {"product": "O=NOC[SiH2]F", "reaction_energy": -38.2, "barrier": 24.1, "error": 0.4}, {"product": "[O-]/[N+](O)=[SiH]/CF", "reaction_energy": 29.2, "barrier": 52.0, "error": 0.5, "type": "[1,3] hydrogen shift"}]}
{"reactant": "C/C=C/C#CCF", "reactions_kcal_mol": [{"product": "C=C=C(F)/C=C/C", "reaction_energy": -0.3, "barrier": 66.3, "error": 0.5, "type": "[1,3] shift of a group"}, {"product": "CCC=C=C=CF", "reaction_energy": 10.7, "barrier": 71.1, "error": 0.5, "type": "[1,5] hydrogen shift"}, {"product": "C=C=C=C=CC.F", "reaction_energy": 26.8, "barrier": 80.0, "error": 0.5, "type": "loss of hydrogen fluoride"}, {"product": "C=CC=C=CCF", "reaction_energy": -0.1, "barrier": 80.5, "error": 0.5, "type": "[1,5] hydrogen shift"}]}
{"reactant": "C=C=NCNC(C)C", "reactions_kcal_mol": [{"product": "C=NC(C)C.CC#N", "reaction_energy": -11.0, "barrier": 24.5, "error": 0.6}, {"product": "C=CN=C.CC(C)=N", "reaction_energy": 7.2, "barrier": 35.0, "error": 0.6}, {"product": "CC(C)NCCC#N", "reaction_energy": -27.9, "barrier": 37.5, "error": 0.6, "type": "[1,3] shift of a group"}, {"product": "C=C1[N-]C[NH+]1C(C)C", "reaction_energy": 34.0, "barrier": 38.8, "error": 0.6, "type": "ring closure (ring of 4)"}, {"product": "C=C=N.C=NC(C)C", "reaction_energy": 16.9, "barrier": 42.7, "error": 0.6}, {"product": "CC1=NCNC(C)C1", "reaction_energy": -30.3, "barrier": 77.0, "error": 0.6}]}
{"reactant": "CO[C@H]1C(F)=NN[C@H]1F", "reactions_kcal_mol": [{"product": "COC1C=NN=C1F.F", "reaction_energy": 15.3, "barrier": 52.9, "error": 0.7, "type": "loss of hydrogen fluoride"}, {"product": "COC1=C(F)[N-][NH2+]C1F", "reaction_energy": 38.6, "barrier": 62.0, "error": 0.6, "type": "hydrogen shift"}, {"product": "C=O.FC1=CC(F)NN1", "reaction_energy": 16.6, "barrier": 62.1, "error": 0.6, "type": "loss of formaldehyde"}, {"product": "CO.FC1=CC(F)N=N1", "reaction_energy": 24.8, "barrier": 70.7, "error": 0.7, "type": "loss of methanol"}, {"product": "COC1[C@H](F)N=N[C@H]1F", "reaction_energy": 8.4, "barrier": 106.7, "error": 2.2, "type": "[1,3] hydrogen shift"}]}
{"reactant": "FC(F)(F)OC[SiH3]", "reactions_kcal_mol": [{"product": "C[SiH2]F.O=C(F)F", "reaction_energy": -48.1, "barrier": 47.6, "error": 0.6}, {"product": "C[SiH2]OC(F)(F)F", "reaction_energy": -47.9, "barrier": 60.2, "error": 0.6}, {"product": "FC[SiH3].O=C(F)F", "reaction_energy": 14.0, "barrier": 73.2, "error": 0.5}, {"product": "C=[SiH2].OC(F)(F)F", "reaction_energy": 28.3, "barrier": 79.0, "error": 0.5}, {"product": "F.FC1(F)OC1[SiH3]", "reaction_energy": 31.2, "barrier": 88.9, "error": 0.5, "type": "loss of hydrogen fluoride"}, {"product": "FC(F)(F)OC=[SiH2].[H][H]", "reaction_energy": 57.4, "barrier": 90.5, "error": 0.5, "type": "loss of hydrogen"}]}